Calculated reactions (electronic energies, gas phase; reactants and products apart; closed-shell steps only; machine-learned potential)

C[O:1][CH:2](CON)[OH:3]>>C[OH:1].NOC[CH:2]=[O:3]
broken O1–C2, O3–H4; formed O1–H4
barrier 1.99 ± 0.02 eV, ΔE = 0.72 ± 0.02 eV

CO[CH:1]([OH:2])[CH2:3]ON>>CO/[CH:1]=[CH:3]\ON.[OH2:2]
broken C1–O2, C3–H4; formed O2–H4
barrier 3.13 ± 0.02 eV, ΔE = 0.90 ± 0.02 eV

CO[CH:1]([OH:2])[CH2:3][O:4]N>>CO[C:1](=[O:2])[CH3:3].N[OH:4]
broken C1–H5, O2–H6, C3–O4; formed C3–H5, O4–H6
barrier 3.25 ± 0.02 eV, ΔE = -0.63 ± 0.02 eV

C[C@@H]1[C@@H](C)C(N)=[CH:1]CN1[OH:2]>>C[C@@H]1[C@@H](C)C(=[NH2+])[CH2:1]CN1[O-:2]
broken O2–H3; formed C1–H3
barrier 1.95 ± 0.03 eV, ΔE = 1.41 ± 0.09 eV

C[C@@H]1[C@@H](C)[C:1](N)=[CH:2]CN1[OH:3]>>C[C@@H]1[C@@H](C)[C@:1]2(N)[CH2:2]CN1[O:3]2
broken O3–H4; formed C1–O3, C2–H4
barrier 2.34 ± 0.03 eV, ΔE = -0.37 ± 0.03 eV

C[C@@H]1[C@@H](C)C(N)=C[CH2:1][N:2]1[OH:3]>>C[C@@H]1[C@@H](C)C(N)=C[CH:1]=[N:2]1.[OH2:3]
broken C1–H4, N2–O3; formed O3–H4
barrier 2.51 ± 0.03 eV, ΔE = -1.30 ± 0.03 eV

C[C@@H]1C(N)=CC[N:1]([OH:2])[C@H:3]1C>>CC1C(N)=CC[N:1]=[C:3]1C.[OH2:2]
broken N1–O2, C3–H4; formed O2–H4
barrier 2.71 ± 0.03 eV, ΔE = -1.19 ± 0.03 eV

C[C@@H]1[C@@H](C)[N:3]([OH:4])C[CH:2]=[C:1]1N>>C[C@@H]1[C@@H](C)[N:3]2C[C@@H:2]2[C@:1]1(N)[OH:4]
broken N3–O4; formed C1–O4, C2–N3
barrier 2.99 ± 0.03 eV, ΔE = -0.66 ± 0.03 eV

C=C/C(=C(/C)Br)[C:1](CC)([CH3:2])[F:3]>>C=C/C(=C(/C)Br)[C:1](CC)=[CH2:2].[FH:3]
broken C1–F3, C2–H4; formed F3–H4
barrier 2.40 ± 0.03 eV, ΔE = 0.38 ± 0.03 eV

BrCC[CH:2]=[CH2:1].CC(CCl)C[BH2:3]>>CC(CCl)C[BH:3][CH2:1][CH2:2]CCBr
broken B3–H4; formed C1–B3, C2–H4
barrier 0.13 ± 0.03 eV, ΔE = -1.29 ± 0.03 eV

BrCC[CH:2]=[CH2:1].CC(CCl)C[BH2:3]>>C[C@@H](CCl)C[BH:3][C@H:2](CCBr)[CH3:1]
broken B3–H4; formed C1–H4, C2–B3
barrier 0.14 ± 0.03 eV, ΔE = -1.31 ± 0.03 eV

B[CH2:3]C(C)CCl.BrCC[CH:2]=[CH2:1]>>B[C@H:3]([C@H](C)CCl)[CH2:1][CH2:2]CCBr
broken C3–H4; formed C1–C3, C2–H4
barrier 3.39 ± 0.04 eV, ΔE = -0.73 ± 0.03 eV

O=C1C[C@@H]2N[C@H:1]1[S:2]2>>O=C1CC([S-:2])[NH+]=[CH:1]1
broken C1–S2
barrier 0.72 ± 0.02 eV, ΔE = 0.33 ± 0.02 eV

O=C1C[C@@H:1]2N[C@H]1[S:2]2>>O=C1C[CH:1]=[NH+]C1[S-:2]
broken C1–S2
barrier 0.85 ± 0.02 eV, ΔE = 0.29 ± 0.02 eV

C1CO[C:3](=[O:2])C1.CPC(N=O)[NH2:1]>>CP[C@H](N=O)[NH:1][C@:3]1([OH:2])CCCO1
broken N1–H4; formed N1–C3, H4–O2
barrier 1.90 ± 0.04 eV, ΔE = 0.03 ± 0.04 eV

C1CO[C:3](=[O:2])C1.C[PH:1]C(N)N=O>>C[P:1]([C@@H](N)N=O)[C@@:3]1([OH:2])CCCO1
broken P1–H4; formed P1–C3, H4–O2
barrier 2.36 ± 0.04 eV, ΔE = -0.12 ± 0.04 eV

OB1SC/C(=C2/[CH2:1][O:2]2)S1>>OB1SCC(C(=[CH2:1])[O-:2])=[S+]1
broken C1–O2
barrier 1.22 ± 0.09 eV, ΔE = 0.30 ± 0.09 eV

O[B:1]1SC/C(=[C:2]2/CO2)[S:3]1>>O[B:1]1SCC(=[S:3])[C:2]12CO2
broken B1–S3; formed B1–C2
barrier 2.26 ± 0.03 eV, ΔE = 0.18 ± 0.03 eV

O[B:1]1S/C(=C2\CO2)[CH2:3][S:2]1>>O[BH:1]S/C(=C1\CO1)[CH:3]=[S:2]
broken B1–S2, C3–H4; formed B1–H4
barrier 3.37 ± 0.03 eV, ΔE = 1.65 ± 0.03 eV

C/C=N/N=[CH:2]/C.N#CC1=[CH:1]CS1>>C/C=N/[N-][C@@H:2](C)[C@@H:1]1C[S+]=C1C#N
formed C1–C2
barrier 1.10 ± 0.09 eV, ΔE = 0.94 ± 0.09 eV